Substituent effects on [R]C=NC with phosphaethene (addition), calculated (electronic energies, gas phase; relative to separate molecules; lowest routes found; machine-learned potential, ±2 kJ/mol)

R = fluoromethyl: C/N=C/CF.C=P → C=NC(CF)PC

barrier relative to R = H, reaction energy (kJ/mol)
dimethylphosphino: -11, -119
difluoromethyl: -8, -115
silyl: -8, -129
carboxymethyl: -1, -105
H: 0, -121
propargyl: 6, -109
4-pyridyl: 6, -100
2-furyl: 10, -94
fluoromethyl: 11, -115
fluoro: 11, -96
dimethylamino: 23, -63
acetamido: 48, -78
(R = H: 78 kJ/mol)